Computed reactions and their energies (gas phase, no zero-point energy; products apart; closed-shell steps only; from a machine-learned potential, ±2 kJ/mol)

reaction, reaction energy (kJ/mol)
CC/N=C(\CC)CO>>CCNC1(CC)CO1,68
CC/N=C(\CC)CO>>CCN/C(=C/O)CC,30
CC/N=C(\CC)CO>>C.C=C(CO)/N=C/C,84
CC/N=C(\CC)CO>>C=O.CC.[C-]#[N+]CC,183
CC/N=C(\CC)CO>>C=O.CC/C=N\CC,112
C/N=C/C(=O)F>>CN=C=C=O.F,224
C/N=C/C(=O)F>>CN=C=C(O)F,174